Calculated reactions, lowest barriers found (gas phase, electronic energies; reactants and products apart; closed-shell steps only; from a machine-learned potential)

{
 "reactant": "C=C=NCCCl",
 "reactions_kcal_mol": [
  {
   "product": "C=CCl.CC#N",
   "barrier": 41.2,
   "reaction_energy": -7.3,
   "error": 0.5
  },
  {
   "product": "C=C(Cl)N1CC1",
   "barrier": 61.0,
   "reaction_energy": 10.4,
   "error": 2.0
  },
  {
   "product": "C=C=NC=C.Cl",
   "barrier": 65.3,
   "reaction_energy": 16.5,
   "error": 0.4,
   "type": "loss of hydrogen chloride"
  },
  {
   "product": "C=C=NC(C)Cl",
   "barrier": 72.7,
   "reaction_energy": -3.2,
   "error": 0.4
  },
  {
   "product": "C#C/N=C/CCl.[H][H]",
   "barrier": 85.9,
   "reaction_energy": 46.7,
   "error": 0.4,
   "type": "loss of hydrogen"
  }
 ]
}

{
 "reactant": "CCB(C)SC",
 "reactions_kcal_mol": [
  {
   "product": "C=C.CBSC",
   "barrier": 45.8,
   "reaction_energy": 33.9,
   "error": 0.4,
   "type": "loss of ethylene"
  },
  {
   "product": "C=BSC.CC",
   "barrier": 75.7,
   "reaction_energy": 49.6,
   "error": 0.4,
   "type": "loss of ethane"
  }
 ]
}

{
 "reactant": "C[C@@H]1[C@H](Br)O[C@@]1(F)C#N",
 "reactions_kcal_mol": [
  {
   "product": "C/C=C\\Br.N#CC(=O)F",
   "barrier": 56.3,
   "reaction_energy": 5.6,
   "error": 0.6,
   "type": "retro-[2+2] cycloaddition"
  },
  {
   "product": "C/C=C(\\F)C#N.O=CBr",
   "barrier": 61.4,
   "reaction_energy": 6.2,
   "error": 0.6,
   "type": "retro-[2+2] cycloaddition"
  }
 ]
}

{
 "reactant": "CCCC(C)(N)N(C)N",
 "reactions_kcal_mol": [
  {
   "product": "CCCC(C)=N.CNN",
   "barrier": 58.6,
   "reaction_energy": 15.6,
   "error": 0.6
  }
 ]
}

{
 "reactant": "C[C@@H]1CC[C@@](N)(O)OC1=S",
 "reactions_kcal_mol": [
  {
   "product": "CC(CCC(N)=O)C(=O)S",
   "barrier": 11.7,
   "reaction_energy": -17.0,
   "error": 0.7
  },
  {
   "product": "CC(CCC(=N)O)C(=O)S",
   "barrier": 23.4,
   "reaction_energy": -3.4,
   "error": 0.7
  },
  {
   "product": "CC(CCC(=N)O)C(O)=S",
   "barrier": 26.1,
   "reaction_energy": -1.8,
   "error": 0.7
  },
  {
   "product": "CC1CCC(=O)OC1=S.N",
   "barrier": 37.1,
   "reaction_energy": 4.5,
   "error": 0.7,
   "type": "loss of ammonia"
  },
  {
   "product": "CC1CCC(=N)OC1=S.O",
   "barrier": 54.4,
   "reaction_energy": 12.5,
   "error": 0.7,
   "type": "loss of water"
  },
  {
   "product": "C=CC(N)(O)O/C(S)=C/C",
   "barrier": 71.7,
   "reaction_energy": 35.9,
   "error": 0.7
  }
 ]
}

{
 "reactant": "C[C@@H]1C[SiH2][C@@](C)(C=O)O1",
 "reactions_kcal_mol": [
  {
   "product": "CC(=O)C[SiH2]/C(C)=C\\O",
   "barrier": 53.8,
   "reaction_energy": -4.3,
   "error": 0.6
  },
  {
   "product": "C/C=C/[SiH2]C(C)(O)C=O",
   "barrier": 74.3,
   "reaction_energy": 6.5,
   "error": 0.7
  }
 ]
}

{
 "reactant": "CCC1=C=C(CN)SCC1",
 "reactions_kcal_mol": [
  {
   "product": "C=C(C#CCN)CC.C=S",
   "barrier": 39.3,
   "reaction_energy": 27.4,
   "error": 0.7,
   "type": "retro-[4+2] cycloaddition"
  },
  {
   "product": "C=C.CCC#CC(=S)CN",
   "barrier": 42.1,
   "reaction_energy": 22.1,
   "error": 0.7,
   "type": "retro-[4+2] cycloaddition"
  },
  {
   "product": "C/C=C(\\C#CCN)CCS",
   "barrier": 47.8,
   "reaction_energy": -2.0,
   "error": 0.7
  },
  {
   "product": "C/C=C(/CC)C1=C(CN)S1",
   "barrier": 72.6,
   "reaction_energy": 7.6,
   "error": 0.8
  },
  {
   "product": "C=N.CCC1=C=CSCC1",
   "barrier": 104.6,
   "reaction_energy": 23.4,
   "error": 0.7
  }
 ]
}

{
 "reactant": "CC/C(C)=N\\C(C)C=N",
 "reactions_kcal_mol": [
  {
   "product": "CCC1(C)N=C(C)CN1",
   "barrier": 47.4,
   "reaction_energy": -16.5,
   "error": 0.7
  }
 ]
}

{
 "reactant": "C/C(S)=C/OCC(C)C=S",
 "reactions_kcal_mol": [
  {
   "product": "C[C@@H]1CO[C@H]([C@H](C)S)C1=S",
   "barrier": 36.3,
   "reaction_energy": -20.5,
   "error": 0.7
  },
  {
   "product": "C=C(C)C=S.CC(S)C=O",
   "barrier": 48.4,
   "reaction_energy": 2.0,
   "error": 0.7
  },
  {
   "product": "C[C@@H](S)[C]OC[C@@H](C)C=S",
   "barrier": 60.2,
   "reaction_energy": 43.9,
   "error": 0.7,
   "type": "[1,2] hydrogen shift"
  },
  {
   "product": "C=CCO/C=C(/C)S.C=S",
   "barrier": 67.4,
   "reaction_energy": 31.2,
   "error": 2.1
  },
  {
   "product": "CC(=S)COCC(C)C=S",
   "barrier": 76.5,
   "reaction_energy": 0.9,
   "error": 0.7
  }
 ]
}

{
 "reactant": "C=C(S)/C=C/C.OCC(Cl)Br",
 "reactions_kcal_mol": [
  {
   "product": "C/C(S)=C\\[C@@H](C)[C@H](O)[C@@H](Cl)Br",
   "barrier": 49.5,
   "reaction_energy": -22.9,
   "error": 2.1,
   "type": "addition"
  },
  {
   "product": "CC/C=C(/S)CC(Cl)(Br)CO",
   "barrier": 53.5,
   "reaction_energy": -22.0,
   "error": 2.1,
   "type": "addition"
  }
 ]
}

{
 "reactant": "C[Si]1(CCC#CCl)CN1",
 "reactions_kcal_mol": [
  {
   "product": "C[Si]1(C(Cl)=C2CC2)CN1",
   "barrier": 51.3,
   "reaction_energy": -6.5,
   "error": 0.6
  }
 ]
}

{
 "reactant": "C=C(C)C(=C=N)C(C)(C)S",
 "reactions_kcal_mol": [
  {
   "product": "CC1=C(C(C)(C)S)C(=N)C1",
   "barrier": 32.4,
   "reaction_energy": -7.9,
   "error": 0.7,
   "type": "ring closure (ring of 4)"
  },
  {
   "product": "C=C(C)C(C#N)=C(C)C.S",
   "barrier": 41.5,
   "reaction_energy": -9.6,
   "error": 0.7,
   "type": "loss of hydrogen sulfide"
  },
  {
   "product": "C=C(C)C(C#[NH+])C(C)(C)[S-]",
   "barrier": 50.0,
   "reaction_energy": 45.4,
   "error": 2.1,
   "type": "[1,3] hydrogen shift"
  },
  {
   "product": "C=C(C)C=C=N.CC(C)=S",
   "barrier": 52.9,
   "reaction_energy": 16.3,
   "error": 0.7
  },
  {
   "product": "C=C(C)C(=C=N)C(=C)C.S",
   "barrier": 56.2,
   "reaction_energy": 18.1,
   "error": 0.7,
   "type": "loss of hydrogen sulfide"
  },
  {
   "product": "CC1CSC(C)(C)C1=C=N",
   "barrier": 62.3,
   "reaction_energy": -16.8,
   "error": 2.1
  },
  {
   "product": "CC(C)=C(C#N)C(C)(C)S",
   "barrier": 67.3,
   "reaction_energy": -25.8,
   "error": 0.7,
   "type": "[1,5] hydrogen shift"
  }
 ]
}